Lowest calculated barriers found (electronic energies, gas phase; products apart; closed-shell steps only)

CN(O)C1(Br)C=NCC1=O

| product | barrier (kcal/mol) | reaction energy (kcal/mol) |
|---|---|---|
| CN(O)C1(Br)[C]NCC1=O | 80 ± 1 | 31 ± 1 |

O=NOC(=O)C1CS1

| product | barrier (kcal/mol) | reaction energy (kcal/mol) |
|---|---|---|
| O=C=C1CS1.O=NO | 58 ± 1 | 45 ± 1 |
| C=C(S)C(=O)ON=O | 61 ± 2 | 0 ± 1 |

C[C@@]1(Br)C[C@](C)(F)N1

| product | barrier (kcal/mol) | reaction energy (kcal/mol) |
|---|---|---|
| Br.CC1=NC(C)(F)C1 | 25 ± 1 | 18 ± 1 |
| Br.CC1=CC(C)(F)N1 | 34 ± 1 | 29 ± 1 |
| CC1=NC(C)(Br)C1.F | 49 ± 1 | 15 ± 1 |
| CC1=CC(C)(Br)N1.F | 51 ± 1 | 25 ± 1 |
| C=C(F)CC(C)(N)Br | 77 ± 1 | -1 ± 1 |

CCO[C@H]1C=C[C@@H](C)C1

| product | barrier (kcal/mol) | reaction energy (kcal/mol) |
|---|---|---|
| CC1CC=CC1.CC=O | 49 ± 1 | 6 ± 1 |
| CC1C=CC=C1.CCO | 67 ± 1 | 14 ± 1 |
| CC1C=CCC1.CC=O | 77 ± 2 | 6 ± 1 |
| CC.CC1C=CC(=O)C1 | 90 ± 2 | -6 ± 1 |